Computed barriers and reaction energies (gas phase, electronic energies; products apart; closed-shell steps only; ±0.6 kcal/mol)

C1CC(=[O:4])[N:3]([N:2]=[CH2:1])C1>>C1CC([OH:4])=[N:3]C1.[CH:1]#[N:2]
broken C1–H5, N2–N3; formed O4–H5
energy change -2 kcal/mol, Ea = 50 kcal/mol

O=C1CCC[N:3]1[N:2]=[CH2:1]>>O=C1CCC[NH:3]1.[CH:1]#[N:2]
broken C1–H4, N2–N3; formed N3–H4
energy change -14 kcal/mol, Ea = 73 kcal/mol

O=C1N(N=[CH2:1])CC[CH2:2]1>>[O-]C1=[CH:2]CC/[N+]1=N/[CH3:1]
broken C2–H3; formed C1–H3
energy change 38 kcal/mol, Ea = 74 kcal/mol

C=NN1CC[CH2:1]C1=[O:2]>>C=NN1CC[CH:1]=C1[OH:2]
broken C1–H3; formed O2–H3
energy change 20 kcal/mol, Ea = 79 kcal/mol

C=N[N:1]1[CH2:2]CC[C:3]1=O>>C=N/[N:1]=[CH:2]/CC[CH:3]=O
broken N1–C3, C2–H4; formed C3–H4
energy change 25 kcal/mol, Ea = 87 kcal/mol

* * *

CN(C#[C:2]CCF)C=[CH2:1]>>C[N+]1=C[CH2:1][C:2](CCF)=[C-]1
formed C1–C2
energy change 7 kcal/mol, Ea = 38 kcal/mol

C[N:3](C#[C:4]CCF)[CH:2]=[CH2:1]>>C[N:3]=C=[CH:4]CCF.[CH:1]#[CH:2]
broken C1–H5, C2–N3; formed C4–H5
energy change 26 kcal/mol, Ea = 65 kcal/mol

C=CN(C)[C:1]#C[CH2:2][CH2:3]F>>C=CN(C)[C:1](=C=[CH2:2])[CH2:3]F
broken C2–C3; formed C1–C3
energy change -1 kcal/mol, Ea = 78 kcal/mol

C=[CH:1][N:2](C)C#[C:3]CCF>>C=[CH:1][C:3](=C=[N:2]C)CCF
broken C1–N2; formed C1–C3
energy change -17 kcal/mol, Ea = 89 kcal/mol

* * *

O=C/[CH:1]=C\[N+](=O)O[BH3-:2]>>O=C[CH2:1]/C=[N+](/[O-])O[BH2:2]
broken B2–H3; formed C1–H3
energy change -43 kcal/mol, Ea = 18 kcal/mol